Computed activation energies (gas phase, electronic energies; relative to separate molecules; closed-shell steps only; machine-learned potential)

reactant: N[CH:1]1C(O)=C[O:2]1
product: N/[CH:1]=C(\O)C=[O:2]
bonds: broken C1-O2
barrier: 11.3 ± 0.5 kcal/mol

reactant: N[CH:1]1[O:2][CH:3]=[C:4]1O
product: N[CH:1]=[O:2].O[C:4]#[CH:3]
bonds: broken C1-C4, O2-C3
barrier: 49.1 ± 0.5 kcal/mol

reactant: O[NH:1][CH2:2][O:3]C(Cl)=[C:4]=S
product: O[N:1]=[CH2:2].S=[CH:4]C(Cl)=[O:3]
bonds: broken N1-H5, C2-O3; formed C4-H5
barrier: 25.2 ± 0.6 kcal/mol

reactant: ON[CH2:1]OC(Cl)=[C:2]=S
product: O/[NH+]=[CH:1]/O/C(Cl)=[CH:2]/[S-]
bonds: broken C1-H3; formed C2-H3
barrier: 35.9 ± 0.6 kcal/mol

reactant: S=[C:3]=[C:2](Cl)OCN[OH:1]
product: S=[C:3]1[O:1]NCO[CH:2]1Cl
bonds: broken O1-H4; formed O1-C3, C2-H4
barrier: 56.8 ± 0.6 kcal/mol

reactant: S=C=C(Cl)O[CH2:3][NH:2][OH:1]
product: S=C=C(Cl)O[CH:3]=[NH:2].[OH2:1]
bonds: broken O1-N2, C3-H4; formed O1-H4
barrier: 66.3 ± 0.6 kcal/mol

reactant: C([CH3:3])=[C:4]1OCO1.FC1OC[C:2]1=[CH2:1]
product: F[C@H]1OC[C@:2]1([CH3:1])[C:4]1(C=[CH2:3])OCO1
bonds: broken C3-H5; formed C1-H5, C2-C4
barrier: 37.8 ± 0.8 kcal/mol

reactant: C([CH3:3])=[C:4]1OCO1.FC1OC[C:2]1=[CH2:1]
product: F[C@@H]1OC[C@:2]1([CH3:1])[C:4]1(C=[CH2:3])OCO1
bonds: broken C3-H5; formed C1-H5, C2-C4
barrier: 39.3 ± 0.8 kcal/mol

reactant: C=C1C[O:1][CH:2]1F.C[CH:3]=C1OCO1
product: C=C(C[OH:1])[CH:2](F)[C:3](C)=C1OCO1
bonds: broken O1-C2, C3-H4; formed O1-H4, C2-C3
barrier: 57.7 ± 0.8 kcal/mol

reactant: C=C(C)/[C:2](C)=C(/C)C(C)=[CH2:1]
product: C=C(C)[C:2]1(C)C(C)=C(C)[CH2:1]1
bonds: formed C1-C2
barrier: 39.4 ± 0.4 kcal/mol

reactant: CC(/C(C)=[C:2](/C)[C:3](C)=[CH2:4])=[CH2:1]
product: CC1=C(C)[C@:2]2(C)[C@:3](C)([CH2:1]1)[CH2:4]2
bonds: formed C1-C3, C2-C4
barrier: 43.6 ± 2.0 kcal/mol

reactant: CC(/C(C)=C(/C)C(C)=[CH2:2])=[CH2:1]
product: CC1=C(C)[CH2:1][CH2:2]C(C)=C1C
bonds: formed C1-C2
barrier: 48.0 ± 2.1 kcal/mol

reactant: CC(=[CH2:1])/[C:2](C)=C(/C)C(C)=[CH2:3]
product: CC(=C(C)[CH3:3])[C:2]1(C)C(C)=[CH:1]1
bonds: broken C1-H4; formed C1-C2, C3-H4
barrier: 73.4 ± 2.0 kcal/mol

reactant: C[CH:2]1CC(=[CH2:1])N=C1C#N
product: C[C:2]1=C(C#N)N=C([CH3:1])C1
bonds: broken C2-H3; formed C1-H3
barrier: 71.7 ± 0.6 kcal/mol

reactant: C=C1C[CH:1]([CH3:2])[C:3](C#[N:4])=N1
product: C=C(C[CH:1]=[CH2:2])N=[C:3]=C=[NH:4]
bonds: broken C1-C3, C2-H5; formed N4-H5
barrier: 77.6 ± 0.7 kcal/mol

reactant: CNC(/C(=C\[NH2:2])NP)=[N:1]\C
product: CNC(=C(C=[NH:2])NP)[NH:1]C
bonds: broken N2-H3; formed N1-H3
barrier: 7.6 ± 0.7 kcal/mol

reactant: C/N=C(NC)/C(N[PH2:2])=[CH:1]\N
product: C/N=C(\NC)[C-]([NH+]=[PH:2])[CH2:1]N
bonds: broken P2-H3; formed C1-H3
barrier: 34.7 ± 0.7 kcal/mol

reactant: [OH+]=[C:1](C[OH:3])[O:2][B-](F)(F)F
product: O[C:1]1([OH+:2][B-](F)(F)F)C[O:3]1
bonds: broken O3-H4; formed C1-O3, O2-H4
barrier: 64.4 ± 0.6 kcal/mol

reactant: O[CH2:1]C(O[B-:3](F)(F)[F:4])=[OH+:2]
product: O/[CH:1]=C(\O[B:3](F)F)[OH:2].[FH:4]
bonds: broken C1-H5, O2-H6, B3-F4; formed O2-H5, H6-F4
barrier: 84.8 ± 0.7 kcal/mol

reactant: [OH+]=[C:2](O[B-](F)(F)F)[CH2:1][OH:3]
product: [CH2:1]=[O:3].[OH+]=[CH:2]O[B-](F)(F)F
bonds: broken C1-C2, O3-H4; formed C2-H4
barrier: 95.5 ± 0.7 kcal/mol

reactant: O=CC(=C=C(F)[OH:2])[NH2:1]
product: O=CC(=C=C(F)[O-:2])[NH3+:1]
bonds: broken O2-H3; formed N1-H3
barrier: 21.8 ± 0.6 kcal/mol

reactant: NC(=[C:1]=C(F)[OH:2])[CH:3]=[O:4]
product: NC1=[C:1](C(F)=[O:2])[CH:3]1[OH:4]
bonds: broken O2-H5; formed C1-C3, O4-H5
barrier: 28.4 ± 0.6 kcal/mol

reactant: NC(=C=[C:1]([OH:2])[F:3])C=O
product: NC(=C=[C:1]=[O:2])C=O.[FH:3]
bonds: broken C1-F3, O2-H4; formed F3-H4
barrier: 36.9 ± 0.6 kcal/mol

reactant: NC(C=O)=[C:1]=C(F)[OH:2]
product: N/C(C=O)=[CH:1]/C(F)=[O:2]
bonds: broken O2-H3; formed C1-H3
barrier: 40.2 ± 0.6 kcal/mol

reactant: O=CC(=C=[C:2](O)[F:3])[NH2:1]
product: O=CC(C#[C:2]O)=[NH:1].[FH:3]
bonds: broken N1-H4, C2-F3; formed F3-H4
barrier: 45.5 ± 0.6 kcal/mol

reactant: OC(F)=[C:2]=C([NH2:1])[CH:3]=[O:4]
product: O/C(F)=[C:2]1\C(=[NH:1])[CH:3]1[OH:4]
bonds: broken N1-H5; formed C2-C3, O4-H5
barrier: 47.4 ± 0.6 kcal/mol

reactant: N#[C:1][S:2]C1=[C:3]=NC=C1
product: N#[C:1][C:3]1=NC=CC1=[S:2]
bonds: broken C1-S2; formed C1-C3
barrier: 17.0 ± 2.1 kcal/mol

reactant: N#CSC1=C=N[CH:2]=[CH:1]1
product: N#CSC1=[C-][N+]#[C:2][CH2:1]1
bonds: broken C2-H3; formed C1-H3
barrier: 50.6 ± 2.1 kcal/mol

reactant: N#CSC1=C=[N:2][CH:1]=C1
product: N#CSC1=C=[NH+:2][C-:1]=C1
bonds: broken C1-H3; formed N2-H3
barrier: 57.4 ± 2.1 kcal/mol

reactant: CSB1C(C)=C(C)[CH:1]([NH2:2])[N:3]1C
product: CSB(/C(C)=C(/C)[CH:1]=[NH:2])[NH:3]C
bonds: broken C1-N3, N2-H4; formed N3-H4
barrier: 64.5 ± 0.8 kcal/mol

reactant: CSB1N(C)C([NH2:3])[C:2](C)=[C:1]1C
product: CSB1N(C)[C@@H]2[C@:2](C)([C@@H:1]1C)[NH:3]2
bonds: broken N3-H4; formed C1-H4, C2-N3
barrier: 77.7 ± 0.8 kcal/mol

reactant: C[C@@H]1C[C@@:1](C)(CN)[C@@H:2]1[OH:3]
product: C[C@H](C[C@@H:1](C)CN)[CH:2]=[O:3]
bonds: broken C1-C2, O3-H4; formed C1-H4
barrier: 75.8 ± 0.6 kcal/mol

reactant: C[C@@]1(CN)C[C@@H:1](C)[C@H:2]1[OH:3]
product: CC(CN)(C[CH2:1]C)[CH:2]=[O:3]
bonds: broken C1-C2, O3-H4; formed C1-H4
barrier: 76.3 ± 0.7 kcal/mol

reactant: C[C@@H]1C[C@@:1](C)([CH2:2][NH2:3])[C@@H]1O
product: C[C@@H]1C[C@H:1](C)[C@@H]1O.[CH2:2]=[NH:3]
bonds: broken C1-C2, N3-H4; formed C1-H4
barrier: 105.5 ± 0.7 kcal/mol

reactant: CC(C)[C@:3](C)([C@@H:2](C)C=[CH2:1])[CH2:4]Cl
product: C/[CH:2]=C/[CH3:1].CC(C)/[C:3](C)=[CH:4]/Cl
bonds: broken C2-C3, C4-H5; formed C1-H5
barrier: 55.2 ± 0.8 kcal/mol

reactant: CC(C)[C@@:3](CCl)([C@@H:2](C)C=[CH2:1])[CH3:4]
product: C/[CH:2]=C/[CH3:1].CC(C)[C:3](CCl)=[CH2:4]
bonds: broken C2-C3, C4-H5; formed C1-H5
barrier: 62.9 ± 0.8 kcal/mol

reactant: CC(C)[C@](C)(CCl)[C@@H]([CH:2]=[CH2:1])[CH3:3]
product: CC(C)[C@](C)(CCl)[C@H]1[C@H:2]([CH3:1])[CH2:3]1
bonds: broken C3-H4; formed C1-H4, C2-C3
barrier: 86.2 ± 2.2 kcal/mol

reactant: C=C[C@@H:1](C)[C@:2](C)(C(C)C)[CH2:3]Cl
product: C=C/[C:1](C)=[C:2](\C)C(C)C.Cl[CH3:3]
bonds: broken C1-H4, C2-C3; formed C3-H4
barrier: 89.9 ± 2.1 kcal/mol

reactant: CC(C)[C@](CCl)([C@H](C)[CH:2]=[CH2:1])[CH3:3]
product: CC(C)[C@]1(CCl)[C@H](C)[CH2:2][CH2:1][CH2:3]1
bonds: broken C3-H4; formed C1-C3, C2-H4
barrier: 105.2 ± 0.8 kcal/mol

reactant: CC(C)[C@@](C)([C@H](C)[CH:2]=[CH2:1])[CH2:3]Cl
product: CC(C)[C@@]1(C)[C@H](C)[CH2:2][CH2:1][C@H:3]1Cl
bonds: broken C3-H4; formed C1-C3, C2-H4
barrier: 107.5 ± 0.8 kcal/mol